Isomers, calculated energies in kcal/mol (gas phase, no zero-point energy; best shapes found; machine-learned potential)

C=C(O)C(C#N)N(C)C=O < CN1COCC(=O)C1C#N < CN1COCC(O)=C1C#N < C/N=C\OC/C(O)=C\C#N < CN1COC=C(O)C1C#N < C=NCOCC(=O)C=C=N
0.0, 10.1 ± 0.7, 11.8 ± 0.7, 13.5 ± 0.7, 16.1 ± 0.7, 38.3 ± 0.7

CCCN(C)C(=O)C=S < CN1CCCOC1C=S < S[C@H]1CN2CCCO[C@H]12 < C=NCCCO/C=C/S < COCCC/N=C\C=S < C=CCOC(C=S)NC < CN(C=C=S)CCCO < C[N+]1=CCCOC1C[S-]
0.0, 16.5 ± 0.6, 18.2 ± 0.6, 27.8 ± 0.6, 31.3 ± 0.6, 32.3 ± 0.6, 34.0 ± 0.6, 41.7 ± 0.6

N#CCN < [C-]#[N+]CN < C=N[C]N
0.0, 19.4 ± 0.3, 40.5 ± 0.3

CCC1N=CCC1(C)C < [C-]#[N+]C(CC)C(C)(C)C < CC/C=N/C=C\C(C)C < CCC1=[NH+][CH-]CC1(C)C
0.0, 15.0 ± 0.7, 16.7 ± 0.6, 37.5 ± 0.6